Computed barriers and reaction energies (gas phase, electronic energies; reactants and products apart; closed-shell steps only; ±0.6 kcal/mol)

ClCCC(=[O:1])[O:2][CH:3]=[CH2:4] → ClCCC([OH:1])=[O:2].[CH:3]#[CH:4] (loss of acetylene): broken O2-C3, C4-H5; formed O1-H5; barrier 60.3 kcal/mol; ΔE = +28.4 kcal/mol

O=[C:2]([CH2:1]CCl)[O:3]C=[CH2:4] → C(=[O:3])[CH3:4].O=[C:2]=[CH:1]CCl (loss of acetaldehyde): broken C1-H5, C2-O3; formed C4-H5; barrier 63.9 kcal/mol; ΔE = +27.4 kcal/mol

C=COC([CH2:1]CCl)=[O:2] → C=CO/C(=[CH:1]\CCl)[OH:2] ([1,3] hydrogen shift): broken C1-H3; formed O2-H3; barrier 73.1 kcal/mol; ΔE = +25.4 kcal/mol

C=[CH:3][O:2][C:1](=O)CCCl → C=[C:3]=[O:2].O=[CH:1]CCCl (loss of ketene): broken C1-O2, C3-H4; formed C1-H4; barrier 74.5 kcal/mol; ΔE = +26.1 kcal/mol

C=C[O:3][C:2](=O)[CH2:1]CCl → C=C[OH:3].O=[C:2]=[CH:1]CCl (fragmentation): broken C1-H4, C2-O3; formed O3-H4; barrier 77.3 kcal/mol; ΔE = +36.6 kcal/mol

O=C(C[CH2:3][Cl:4])O[CH:1]=[CH2:2] → O=C1C[CH2:3][CH2:2][CH:1]([Cl:4])O1 (rearrangement): broken C3-Cl4; formed C1-Cl4, C2-C3; barrier 80.9 kcal/mol; ΔE = -17.2 kcal/mol

CN(O)[P:1](O)[CH3:2].N=C(N)C(Br)[OH:3] → CN(O)[P:1](O)[O:3]C(Br)C(=N)N.[CH4:2] (exchange): broken P1-C2, O3-H4; formed P1-O3, C2-H4; barrier 55.1 kcal/mol; ΔE = -14.8 kcal/mol